Computed reactions and their energies (electronic energies, gas phase; relative to separate molecules; products apart, ions in contact; closed-shell steps only)

Start: CCC1=C(Cl)ON1.O=C=C1C=CC1
  CC[C@@]12NO[C@]1(Cl)[C@H]1C=C(C1)C2=O   energy change -0.64 ± 0.04 eV  ([4+2] cycloaddition)

Start: C=N/C(C)=C\S.CP1C=CON1
  CC1=NC[C@@H]2[C@@H](ONP2C)[C@H]1S   energy change -1.72 ± 0.04 eV  ([4+2] cycloaddition)
  C/C(CS)=N/CCP1C=CON1   energy change -0.95 ± 0.04 eV  (addition)

Start: C=C=C(C)OC(C)(O)F
  C=CC(C)=O.CC(=O)F   energy change -0.91 ± 0.03 eV
  C=C=C(C)OC(C)=O.F   energy change 0.09 ± 0.03 eV  (loss of hydrogen fluoride)
  C=C=C(C)O.CC(=O)F   energy change 0.20 ± 0.03 eV
  CC#CCF.CC(=O)O   energy change 0.10 ± 0.03 eV  (loss of acetic acid)
  CC1=C(C)OC(C)(F)O1   energy change -1.32 ± 0.03 eV
  C=C(O)F.C=CC(C)=O   energy change 0.18 ± 0.03 eV
  C=C=C(C)OC(=C)O.F   energy change 1.23 ± 0.03 eV  (loss of hydrogen fluoride)
  C.C=C=C(C)OC(=O)F   energy change 0.24 ± 0.03 eV  (loss of methane)

Start: C[C@@]1(O)CCS[C@H](N)O1
  CC(=O)CCSC=O.N   energy change 0.34 ± 0.03 eV  (loss of ammonia)
  CC(O)(CCS)OC=N   energy change 0.31 ± 0.03 eV
  CC(O)(O)CCSC=N   energy change 0.40 ± 0.03 eV

Start: ClC12OP1CP2
  ClC1=[O+][P-]CP1   energy change 0.66 ± 0.09 eV  (ring opening)
  OP1CP=C1Cl   energy change -0.86 ± 0.02 eV
  ClPC12CP1O2   energy change 0.26 ± 0.02 eV
  OC1(Cl)P=CP1   energy change 0.40 ± 0.02 eV

Start: CN=C=C[SiH2]C
  C/N=C/C=[SiH]/C   energy change 0.60 ± 0.02 eV  ([1,3] hydrogen shift)
  C=N/C=C\[SiH2]C   energy change -0.01 ± 0.02 eV  ([1,3] hydrogen shift)
  C#CN=C.C[SiH3]   energy change 2.20 ± 0.02 eV
  CNC#C[SiH2]C   energy change 0.45 ± 0.02 eV

Start: CCN1CN=C(Cl)CC1N
  CCNC/N=C(/Cl)CC=N   energy change 0.75 ± 0.03 eV
  CCN1C=CC(Cl)=NC1.N   energy change 0.42 ± 0.03 eV  (loss of ammonia)
  CCN1CN=CCC1=[NH2+].[Cl-]   energy change -0.18 ± 0.03 eV  (loss of chloride)

Start: CNN1[C@@H](O)[C@H](SC)C1(C)C
  CNNC(C)(C)C(C=O)SC   energy change -0.16 ± 0.03 eV